Lowest calculated barriers found (gas phase, electronic energies; products in contact)

reaction, reaction energy, barrier (kJ/mol)
CC(=O)[C@H]1C[C@@]12C[NH2+]2>>CC1=CCC(=[NH2+])CO1,-138 ± 2,55 ± 2
CC(=O)[C@H]1C[C@@]12C[NH2+]2>>CC1=[O+][C@]2(CN)C[C@H]12,48 ± 2,111 ± 2
C=[O+]CC>>C=C.C=[OH+],75 ± 1,128 ± 1
C=[O+]CC>>C/C=[O+]/C,-49 ± 1,166 ± 1
N#CC1=N[C@H]2O[C@H]2[C@@H](Cl)C=N1>>N#CC1=N[C@@H]2O[C@H](C=N1)[C@H]2Cl,11 ± 3,118 ± 3
N#CC1=N[C@H]2O[C@H]2[C@@H](Cl)C=N1>>N#CC1=N[C@H]2[C@H](Cl)[C@H]2OC=N1,3 ± 3,140 ± 3
N#CC1=N[C@H]2O[C@H]2[C@@H](Cl)C=N1>>N#CC1=NC=C(Cl)[C@@H]2O[C@@H]2N1,-28 ± 3,185 ± 4
N#CC1=N[C@H]2O[C@H]2[C@@H](Cl)C=N1>>N#CC1/N=C\O/C=C(Cl)\C=N/1,8 ± 3,195 ± 3
N#CC1=N[C@H]2O[C@H]2[C@@H](Cl)C=N1>>N#CC1=NCC(=O)C(Cl)C=N1,-95 ± 3,213 ± 9